[1,3] hydrogen shift, calculated barrier and reaction energy (gas phase, no zero-point energy; closed-shell steps only; from a machine-learned potential)

barrier, reaction energy in kJ/mol
N#Cc1ccc(NC(=S)NCO)cc1 → N#Cc1ccc(/N=C(/S)NCO)cc1: 149 ± 4, +56 ± 4
NC(=S)Nc1ccc(N)cc1 → N/C(S)=N\c1ccc(N)cc1: 151 ± 3, +55 ± 3
CCNC(=S)NCC(=O)O → CCN/C(S)=N\CC(=O)O: 159 ± 3, +67 ± 3
CNC(N)=S → C/N=C(\N)S: 159 ± 2, +63 ± 2
NC(=S)Nc1ccncc1 → N=C(S)Nc1ccncc1: 165 ± 3, +51 ± 3
C[Si](C)(C)NC(=S)NCF → C[Si](C)(C)/N=C(/S)NCF: 165 ± 3, +72 ± 3
NCNC(=S)NCCO → NC/N=C(/S)NCCO: 166 ± 3, +78 ± 3
C=C(C)NC(=S)NC1CC1 → C=C(C)/N=C(\[S-])[NH2+]C1CC1: 185 ± 3, +115 ± 3
CSNC(=S)NCN → CSN/C(S)=N\CN: 188 ± 2, +86 ± 2
CNC(=S)NCC(=O)O → C/N=C(\[S-])[NH2+]CC(=O)O: 189 ± 3, +112 ± 3
CC(=O)NC(N)=S → C/C(O)=N\C(N)=S: 193 ± 2, +65 ± 2
CC(C)NC(=S)N[Si](C)(C)C → CC(C)[NH2+]/C([S-])=N/[Si](C)(C)C: 202 ± 3, +107 ± 3
N#Cc1ccc(NC(N)=S)cc1 → N#Cc1ccc([NH2+]C(=N)[S-])cc1: 209 ± 4, +133 ± 4
CS(=O)(=O)NC(=S)Nc1ccco1 → CS(=O)([O-])=NC(=S)[NH2+]c1ccco1: 214 ± 4, +121 ± 4
S=C(NCCl)Nc1ccncc1 → S=C(/N=C1\C=CN=CC1)NCCl: 330 ± 4, +114 ± 4